Easiest reactions found, calculated (gas phase, electronic energies; reactants and products apart; closed-shell steps only; from a machine-learned potential)

Start: C[C@H](Cl)[C@](C)(N)[C@@H](N)F
1. C[C@H](Cl)[C@](C)(N)C=N.F; activation energy 42.4 ± 0.6 kcal/mol; ΔE 19.6 ± 0.6 kcal/mol


Start: C#CC(O)(F)C(=C)N
1. C#C[C@]1(F)O[C@@]1(C)N; activation energy 37.8 ± 0.6 kcal/mol; ΔE 8.2 ± 0.6 kcal/mol
2. C#C[C@]1(F)O[C@]1(C)N; activation energy 38.7 ± 0.6 kcal/mol; ΔE 8.3 ± 0.6 kcal/mol
3. C#CC(=O)C(=C)N.F; activation energy 40.8 ± 0.6 kcal/mol; ΔE 1.8 ± 0.6 kcal/mol
4. C#C.C=C(N)C(=O)F; activation energy 74.0 ± 0.6 kcal/mol; ΔE 1.1 ± 0.6 kcal/mol
5. C#CN.C=C=C(O)F; activation energy 79.5 ± 0.6 kcal/mol; ΔE 49.0 ± 0.6 kcal/mol


Start: CC(N)C(F)=C=C=O
1. C[C@H]1N[C@@]1(F)C=C=O; activation energy 53.9 ± 2.1 kcal/mol; ΔE 0.3 ± 0.6 kcal/mol
2. CC1NC(O)=C=C1F; activation energy 61.7 ± 0.6 kcal/mol; ΔE 8.5 ± 0.6 kcal/mol
3. CC(N)=C=C=C=O.F; activation energy 67.9 ± 0.6 kcal/mol; ΔE 22.5 ± 0.6 kcal/mol
4. CC1NC(=O)C=C1F; activation energy 72.1 ± 0.6 kcal/mol; ΔE -43.2 ± 0.6 kcal/mol
5. CC=N.O=CC#CF; activation energy 72.9 ± 0.6 kcal/mol; ΔE 47.5 ± 0.6 kcal/mol


Start: C=COC(=O)CCC(C)=O
1. C=COC1(O)CCC(=C)O1; activation energy 58.0 ± 0.4 kcal/mol; ΔE 19.9 ± 0.4 kcal/mol
2. CC(=O)CC=C=O.CC=O; activation energy 66.3 ± 0.4 kcal/mol; ΔE 28.9 ± 0.4 kcal/mol
3. C=COC(=O)C/C=C(/C)O; activation energy 74.9 ± 0.4 kcal/mol; ΔE 11.5 ± 0.4 kcal/mol
4. C#C.CC(=O)CCC(=O)O; activation energy 87.5 ± 0.4 kcal/mol; ΔE 29.2 ± 0.4 kcal/mol


Start: CSC(C)(F)S.CSSC#CBr
1. CSS[C][C@H](Br)S[C@](C)(F)SC; activation energy 34.2 ± 2.2 kcal/mol; ΔE -4.6 ± 0.8 kcal/mol


Start: CC(=O)S[SiH2]CCO
1. CC(=S)O[SiH2]CCO; activation energy 12.8 ± 0.6 kcal/mol; ΔE -3.8 ± 0.6 kcal/mol
2. C=C[SiH2]SC(C)=O.O; activation energy 65.7 ± 0.6 kcal/mol; ΔE 11.5 ± 0.6 kcal/mol


Start: N#COC(N)F.O=C1CN=CN1
1. N[C@H](F)O/C=N/[C@@H]1N=CC(=O)N1; activation energy 40.1 ± 0.8 kcal/mol; ΔE -17.1 ± 0.8 kcal/mol
2. N=C(OC(N)F)N1C=NC(=O)C1; activation energy 46.5 ± 0.8 kcal/mol; ΔE -24.0 ± 0.8 kcal/mol
3. N=C(O[C@H](N)F)[C@@H]1N=CNC1=O; activation energy 77.2 ± 0.9 kcal/mol; ΔE -27.8 ± 0.8 kcal/mol


Start: C=C(N)P(CO)NCC
1. C=O.CCN/P=C(\C)N; activation energy 30.9 ± 0.6 kcal/mol; ΔE 21.8 ± 0.6 kcal/mol
2. C=C.C=C(N)P(N)CO; activation energy 75.3 ± 0.6 kcal/mol; ΔE 19.7 ± 0.6 kcal/mol


Start: [BH3-][NH2+]CC=O
1. BNCC=O.[H][H]; activation energy 41.5 ± 0.4 kcal/mol; ΔE 2.1 ± 0.3 kcal/mol
2. OC1[BH2-][NH2+]C1; activation energy 67.7 ± 0.5 kcal/mol; ΔE 0.0 ± 0.3 kcal/mol
3. [BH3-][NH2+]/C=C/O; activation energy 74.1 ± 0.4 kcal/mol; ΔE 12.3 ± 0.3 kcal/mol


Start: N/N=C\C1CC1
1. CC/C=C/N=N; activation energy 52.6 ± 0.4 kcal/mol; ΔE -5.0 ± 0.4 kcal/mol
2. C=CC/C=N\N; activation energy 61.2 ± 2.0 kcal/mol; ΔE -4.9 ± 0.4 kcal/mol
3. C1=C[N-][NH2+]CC1; activation energy 76.5 ± 0.4 kcal/mol; ΔE 14.7 ± 0.4 kcal/mol
4. NN[C]C1CC1; activation energy 77.3 ± 0.4 kcal/mol; ΔE 36.9 ± 0.4 kcal/mol


Start: C=COC(=O)CC(C)C
1. C#C.CC(C)CC(=O)O; activation energy 60.8 ± 0.4 kcal/mol; ΔE 29.2 ± 0.4 kcal/mol
2. CC(C)C=C=O.CC=O; activation energy 68.5 ± 0.4 kcal/mol; ΔE 28.0 ± 0.4 kcal/mol
3. C=CO.CC(C)C=C=O; activation energy 74.1 ± 0.4 kcal/mol; ΔE 37.3 ± 0.4 kcal/mol
4. C=CO/C(O)=C\C(C)C; activation energy 75.6 ± 0.4 kcal/mol; ΔE 28.0 ± 0.4 kcal/mol
5. CC1OC(=O)CC1(C)C; activation energy 91.1 ± 0.5 kcal/mol; ΔE -21.2 ± 0.4 kcal/mol
6. C=CCC(C)CC(=O)O; activation energy 104.2 ± 0.4 kcal/mol; ΔE -8.2 ± 0.4 kcal/mol


Start: N#CC1N=CC1=O
1. N#C/C=N\C=C=O; activation energy 28.6 ± 0.5 kcal/mol; ΔE -5.4 ± 0.5 kcal/mol
2. C#N.N#CC=C=O; activation energy 35.7 ± 2.1 kcal/mol; ΔE -3.6 ± 0.5 kcal/mol
3. N#CC1=N[C@H]2O[C@@H]12; activation energy 81.3 ± 2.1 kcal/mol; ΔE 39.8 ± 0.5 kcal/mol
4. N#CC1=C(O)C=N1; activation energy 90.3 ± 0.5 kcal/mol; ΔE 35.9 ± 0.5 kcal/mol
5. N#C[C@H]1N2[C][C@@]12O; activation energy 99.6 ± 0.5 kcal/mol; ΔE 61.5 ± 0.5 kcal/mol